Calculated reactions, lowest barriers found (gas phase, electronic energies; reactants and products apart; closed-shell steps only)

{"reactant": "CO/C(C(C)=O)=C(/C)CF", "reactions_kj_mol": [{"product": "COC(/C(C)=C/F)=C(\\C)O", "barrier": 275, "reaction_energy": 31, "error": 3, "type": "[1,5] hydrogen shift"}, {"product": "C=C(O)/C(OC)=C(\\C)CF", "barrier": 279, "reaction_energy": 47, "error": 3, "type": "[1,3] hydrogen shift"}, {"product": "C=O.CC(O)=C=C(C)CF", "barrier": 297, "reaction_energy": 139, "error": 3, "type": "loss of formaldehyde"}, {"product": "CC(=O)C(=O)C(C)(C)CF", "barrier": 305, "reaction_energy": -95, "error": 3, "type": "[1,3] shift of a group"}, {"product": "C.C=C(CF)C(=C=O)OC", "barrier": 363, "reaction_energy": 144, "error": 3, "type": "loss of methane"}]}

{"reactant": "NNC1SC1=C=S", "reactions_kj_mol": [{"product": "NN/C=C1/SC1=S", "barrier": 33, "reaction_energy": -29, "error": 3, "type": "[1,3] shift of a group"}, {"product": "NN/C=C(\\[S-])C#[S+]", "barrier": 56, "reaction_energy": -31, "error": 2, "type": "ring opening"}, {"product": "N/[NH+]=C/SC#C[S-]", "barrier": 128, "reaction_energy": 29, "error": 2, "type": "ring opening"}]}

{"reactant": "C=c1ocn/c1=C\\Cl.F[C@]12BS[C@H]1O2", "reactions_kj_mol": [{"product": "F[C@]12BSCc3ocnc3[C@H](Cl)[C@H]1O2", "barrier": 174, "reaction_energy": -253, "error": 9}, {"product": "F[C@]12BS[C@@]1(Cc1ocnc1CCl)O2", "barrier": 182, "reaction_energy": -169, "error": 4, "type": "addition"}]}

{"reactant": "CC(C)C(N)(O)C=C=O", "reactions_kj_mol": [{"product": "C#CO.CC(C)C(N)=O", "barrier": 153, "reaction_energy": 126, "error": 3}, {"product": "CC(C)C(=O)C=C=O.N", "barrier": 162, "reaction_energy": 4, "error": 3, "type": "loss of ammonia"}, {"product": "C=C=O.CC(C)C(N)=O", "barrier": 170, "reaction_energy": -14, "error": 3, "type": "loss of ketene"}, {"product": "CC(C)C(=N)C=C=O.O", "barrier": 208, "reaction_energy": 33, "error": 3, "type": "loss of water"}, {"product": "CC(C)C(N)=C=C=O.O", "barrier": 224, "reaction_energy": 58, "error": 3, "type": "loss of water"}, {"product": "CC(C)C1(N)CC(=O)O1", "barrier": 267, "reaction_energy": -85, "error": 3}, {"product": "C[C@H]1CC(=O)C[C@]1(N)O", "barrier": 289, "reaction_energy": -93, "error": 3}, {"product": "CCC.NC(=O)C=C=O", "barrier": 327, "reaction_energy": -20, "error": 3}, {"product": "CCC.N=C(O)C=C=O", "barrier": 401, "reaction_energy": 29, "error": 3}]}